Reactions found by calculation (gas phase, electronic energies; reactants and products apart; ±0.8 kcal/mol)

C#C[BH:1]C=C.C1OPO[C:3]1=[O:2]>>C#C[B:1](C=C)[O:2][CH:3]1COPO1
broken B1–H4; formed B1–O2, H4–C3
Ea = 8.5 kcal/mol; ΔE = -41.4 kcal/mol

C#C[BH:1][CH:2]=C.O=C1CO[PH:3]O1>>C#C[BH2:1].C=[CH:2][P:3]1OCC(=O)O1
broken B1–C2, P3–H4; formed B1–H4, C2–P3
Ea = 22.0 kcal/mol; ΔE = 5.8 kcal/mol

C#[C:1][BH:2][CH:3]=[CH2:4].C1OPO[C:6]1=[O:5]>>C#[C:1][C@@H:3]1[BH:2][O:5][C@:6]2(COPO2)[CH2:4]1
broken C1–B2; formed C1–C3, B2–O5, C4–C6
Ea = 29.9 kcal/mol; ΔE = -46.4 kcal/mol

C1OPO[C:4]1=[O:3].C=C[BH:2]C#[CH:1]>>C=C[B:2]=C=[CH:1][O:3][CH:4]1COPO1
broken B2–H5; formed C1–O3, H5–C4
Ea = 51.2 kcal/mol; ΔE = 13.3 kcal/mol

C#CB[CH:1]=[CH2:2].O=C1OPO[CH2:3]1>>C#CB[CH2:1][CH2:2][CH:3]1OPOC1=O
broken C3–H4; formed C1–H4, C2–C3
Ea = 66.7 kcal/mol; ΔE = -25.0 kcal/mol